Isomers by computed energy, kcal/mol (gas phase, no zero-point energy; best shapes found; from a machine-learned potential, ±0.6 kcal/mol)

NC(=O)C(N)=C(N)N < N=C(N)/C(N)=C(/N)O < N=C(O)C(N)=C(N)N < N=C([NH3+])/C(N)=C(/N)[O-]
0, 10, 15, 31

---

O=CCC(C=O)CF < O=COC/C=C\CF < O=C/C(=C\CO)CF ≈ O=C/C=C/COCF < O=CCO/C=C/CF < O=C[C@@H](CF)[C@H]1CO1
0, 1, 11, 11, 19, 23

---

CN[C@H]1C[C@H]([SiH3])N[C@H]1C < CN[C@@H](C)[C@H](C)/N=C/[SiH3] < CN[C@@H](C)[C@H](C)NC=[SiH2]
0, 10, 29

---

CNC1=NC[SiH2]C1 < C/N=C1\C[SiH2]CN1 < C/N=C1/NC1[SiH2]C < CN[C@@]12C[SiH2][C@@H]1N2 < CNC1(C=N)C[SiH2]1 < C/N=C1\C[SiH2][CH-][NH2+]1 < CNC12[CH-][NH+]1[SiH2]C2
0, 3, 37, 38, 40, 60, 73

---

O=CC([SiH3])Cc1ccncc1 < O=C[C@@H]1CC2=CCN=C[C@@H]2[SiH2]1 < [SiH3]C1=CO[C@@H]2C=NC=C[C@H]2C1 < [SiH3][C@@H]1CC2=C[C@H]3N=C[C@@H]2[C@@H]1O3 < O=C[C@@H]1CC2=C[C@H](N=CC2)[SiH2]1 < C=C1C=CN=CC1O/C=C\[SiH3] < [SiH3][C@@H]1CC2=C[C@@H]3N=C[C@H]2O[C@H]13
0, 10, 26, 42, 46, 48, 76

---

C[C@@H]1C[C@@H](F)C(=O)O1 < CC(=O)CC(F)C=O ≈ CC1=C[C@@H](F)[C@@H](O)O1 < C=C1C[C@@H](F)[C@@H](O)O1 < CC(=O)C/C(F)=C\O ≈ CC1(O)CC(F)=CO1 < C=C(O)CC(F)C=O
0, 16, 16, 20, 23, 23, 28

---

O=CCC(=C=C=S)C1=C(Br)C1 < O/C=C/C(=C=C=S)C1=C(Br)C1 < O/C=C/C(C=C=S)=C1C=C/1Br
0, 1, 5

---

C[C@@]12OCO[C@@H](C[C@@]1(C)O)O2 < CC(=O)[C@@]1(C)OCO[C@@H](C)O1 < C=C(OC(C)OCO)C(C)=O < C=COC(C)(OCO)C(C)=O
0, 5, 18, 24

---

CCCNC=O < OC1CCCN1 < NC1CCCO1 < NCCCC=O < NCC/C=C/O < N[C@@H]1CC[C@H]1O < N[C]CCCO
0, 9, 11, 15, 24, 26, 54

---

CN/C=N/C(C)NC ≈ C/N=C/NC(C)NC < CN/C=N\C(C)NC < C/N=C/[N-]C(C)[NH2+]C
0, 0, 3, 36